Calculated reactions, lowest barriers found (electronic energies, gas phase; products apart; closed-shell steps only; from a machine-learned potential)

Start: C/C(CCl)=N\O

| product | barrier (kcal/mol) | reaction energy (kcal/mol) |
|---|---|---|
| C/C(CCl)=[NH+]\[O-] | 56.7 ± 0.4 | 11.3 ± 0.4 |
| C/C(=C\Cl)NO | 64.5 ± 0.4 | 14.7 ± 0.4 |
| C=C(C)N=O.Cl | 65.6 ± 0.6 | 31.1 ± 0.4 |
| C.[O-][N+]#CCCl | 80.5 ± 0.4 | 35.9 ± 0.4 |
| C=C(CCl)N=O.[H][H] | 80.8 ± 0.4 | 52.9 ± 0.4 |
| CC(CCl)N=O | 83.1 ± 0.4 | 18.1 ± 0.4 |

Start: N#CC/C=N\O

| product | barrier (kcal/mol) | reaction energy (kcal/mol) |
|---|---|---|
| N=C1CC=NO1 | 62.6 ± 0.5 | -4.0 ± 0.4 |
| N#CC[C]NO | 77.7 ± 0.4 | 39.5 ± 0.4 |

Start: CC(=O)NC/C=N/O

| product | barrier (kcal/mol) | reaction energy (kcal/mol) |
|---|---|---|
| C/C(O)=N\C/C=N/O | 46.9 ± 0.6 | 13.4 ± 0.6 |
| CC(=O)NC/C=[NH+]/[O-] | 58.6 ± 0.6 | 10.9 ± 0.6 |
| C=C1NCC(NO)O1 | 62.4 ± 0.6 | 26.8 ± 0.6 |
| CC(=O)NCC#N.O | 63.3 ± 0.6 | -28.1 ± 0.6 |
| C=C(O)NC/C=N/O | 67.4 ± 0.6 | 26.8 ± 0.6 |

Start: O/N=C(\CCl)CC(F)F

| product | barrier (kcal/mol) | reaction energy (kcal/mol) |
|---|---|---|
| C=C(CC(F)F)N=O.Cl | 46.0 ± 0.6 | 29.9 ± 0.6 |
| [O-]/[NH+]=C(\CCl)CC(F)F | 56.5 ± 0.6 | 10.8 ± 0.6 |
| F.O/N=C(/C=C/F)CCl | 67.5 ± 0.6 | 20.0 ± 0.6 |
| ON/C(=C\C(F)F)CCl | 67.9 ± 0.6 | 14.8 ± 0.6 |
| O=NC(CCl)CC(F)F | 80.4 ± 0.6 | 17.3 ± 0.6 |

Start: C=C/C(C[Si](C)(C)C)=N/O

| product | barrier (kcal/mol) | reaction energy (kcal/mol) |
|---|---|---|
| C=C/C(C[Si](C)(C)C)=[NH+]/[O-] | 56.9 ± 0.7 | 8.1 ± 0.7 |
| C[Si]1(C)CCC/C(=N/O)C1 | 96.8 ± 0.7 | -14.5 ± 0.7 |
| C.C=C/C(C[Si](=C)C)=N/O | 97.5 ± 0.7 | 52.2 ± 0.7 |

Start: CC/C=N\O

| product | barrier (kcal/mol) | reaction energy (kcal/mol) |
|---|---|---|
| CC/C=[NH+]\[O-] | 55.3 ± 0.3 | 9.5 ± 0.3 |
| C/C=C\N=O.[H][H] | 78.2 ± 0.4 | 47.9 ± 0.3 |
| C.C=CN=O | 79.2 ± 0.3 | 34.9 ± 0.3 |
| C#[N+][O-].CC | 81.6 ± 0.4 | 33.0 ± 0.3 |
| CCC(=N)O | 87.3 ± 0.4 | -41.4 ± 0.3 |

Start: CC(=O)/C(COC(F)(F)F)=N/O

| product | barrier (kcal/mol) | reaction energy (kcal/mol) |
|---|---|---|
| CC1=C(N=O)CO1.OC(F)(F)F | 50.8 ± 0.8 | 48.8 ± 0.8 |

Start: O/N=C(\Cc1ccncc1)C(F)F

| product | barrier (kcal/mol) | reaction energy (kcal/mol) |
|---|---|---|
| O=N[C@]1(C(F)F)C[C@@]12C=CN=CC2 | 62.1 ± 0.9 | 54.6 ± 0.9 |
| [OH2+][N-]/C(=C\c1ccncc1)C(F)F | 64.7 ± 0.9 | 59.0 ± 0.9 |
| O/N=C(/C(F)F)[C@@H]1[C@H]2C=CN=C[C@H]21 | 81.9 ± 2.2 | 35.3 ± 0.9 |
| O=N[C@]1(C(F)F)C[C@H]2C=CN=C[C@@H]21 | 99.2 ± 0.9 | 68.3 ± 0.9 |